Computed barriers for different R in [R]C(C)(C)C[OH2+] (loss of methane) (gas phase, no zero-point energy; products in contact; lowest routes found; from a machine-learned potential)

R = methoxymethyl: COCC(C)(C)C[OH2+] → C.COC[C+](C)CO

| R | barrier (kcal/mol) | reaction energy (kcal/mol) |
|---|---|---|
| methoxymethyl | 40.0 ± 0.3 | +19.7 ± 0.3 |
| 4-fluorophenyl | 41.3 ± 0.8 | +7.1 ± 0.8 |
| 4-chlorophenyl | 42.4 ± 0.8 | +7.3 ± 0.8 |
| 4-methoxyphenyl | 46.3 ± 0.5 | +0.6 ± 0.5 |
| difluoromethyl | 52.4 ± 0.6 | +48.4 ± 0.6 |